Calculated reactions, lowest barriers found (electronic energies, gas phase; products apart; closed-shell steps only; machine-learned potential, ±0.6 kcal/mol)

From C=C(N)CCNOCC
  C=C(N)CC=N.CCO   reaction energy -21.0 kcal/mol   activation energy 60.9 kcal/mol
  C=C([NH3+])[CH-]CNOCC   reaction energy 55.5 kcal/mol   activation energy 79.0 kcal/mol